COC(=O)CF with 6 partners: lowest computed barriers found (electronic energies, gas phase; relative to separate molecules; machine-learned potential)

ozone: COC(=O)C(F)OOO, barrier 27.2 ± 2.1 kcal/mol, ΔE -47.3 ± 0.6 kcal/mol
hydrogen fluoride: COC(O)(F)CF, barrier 33.1 ± 0.5 kcal/mol, ΔE -1.2 ± 0.5 kcal/mol
silane: COC(CF)O[SiH3], barrier 37.9 ± 0.5 kcal/mol, ΔE -26.9 ± 0.5 kcal/mol
water: COC(O)(O)CF, barrier 40.4 ± 0.5 kcal/mol, ΔE +0.3 ± 0.5 kcal/mol
imidazole: CO[C@@](O)(CF)[C@@H]1C=NC=N1, barrier 43.0 ± 0.8 kcal/mol, ΔE +14.3 ± 0.8 kcal/mol
hydrogen cyanide: CO/C(=C\F)OC=N, barrier 49.1 ± 0.6 kcal/mol, ΔE +22.9 ± 0.6 kcal/mol